[1,5] hydrogen shift, calculated barrier and reaction energy (gas phase, no zero-point energy; closed-shell steps only; machine-learned potential)

(barrier, reaction energy; kcal/mol)
- CN/N=C(/C)C#CONC → C/N=N/C(C)=C=CONC: 32.3 ± 0.7, -4.4 ± 0.7
- S=C1CCC1NS → [S-]NC1CCC1=[SH+]: 34.6 ± 2.1, 28.4 ± 2.1
- N#C/N=C(\N)PO → N=C=NC(=N)PO: 39.1 ± 0.5, 13.9 ± 0.5
- C=C=C(Br)C(=O)CC → C#C/C(Br)=C(\O)CC: 45.9 ± 0.6, 8.1 ± 0.6
- C=C(C)C1=C(CCO)C1 → CC(C)=C1C/C1=C\CO: 46.7 ± 0.4, -1.9 ± 0.4
- C=C=C(F)C(=C)OC(=C)C → C#C/C(F)=C(\C)OC(=C)C: 50.1 ± 0.7, -1.0 ± 0.7
- CC#C/C(C)=C(/C)C=S → CC=C=C(C)C(C)=C=S: 50.4 ± 0.6, 6.7 ± 0.6
- S=C(Cl)C1=CCCCC1Br → S/C(Cl)=C1/C=CCCC1Br: 69.0 ± 0.7, 3.0 ± 0.7
- C=C(Cl)C/C=C/C(=O)Cl → C=C(Cl)/C=C/C=C(\O)Cl: 72.0 ± 0.6, 11.1 ± 0.6
- C=C1CCN=C1B(C)C → CB(C)C1=C(C)CC=N1: 72.4 ± 0.7, -5.1 ± 0.6
- FC(CBr)c1ccccc1 → FC(CBr)=C1C=CCC=C1: 96.6 ± 0.7, 26.0 ± 0.7